Loss of methanethiol: 5 computed examples (gas phase, electronic energies; products apart; closed-shell steps only; from a machine-learned potential, ±0.6 kcal/mol)

(barrier, reaction energy; kcal/mol)
CSC(S)C(C)=C(C)C → C=C(C)/C(C)=C/S.CS: 48.3, +17.4
FC1CNP(CS)C1 → CS.FC1CN=PC1: 89.0, +26.9
CSC(O)C(=O)O → CS.O=CC(=O)O: 52.2, +19.1
CSC(S)C(C)=C(C)C → CC(C)=C(C)C=S.CS: 40.2, +15.9
CSC1C=CCSC1 → C1=CCSC=C1.CS: 53.4, +18.3